Lowest calculated barriers found (gas phase, electronic energies; from a machine-learned potential, ±0.016 eV)

**C[C@@H]1CC(O)(O)O[C@@H]1C**
- C[C@H](CC(=O)O)[C@@H](C)O: Ea = 1.49 eV; ΔE = -0.29 eV
- C=CC(C)CC(O)(O)O: Ea = 2.90 eV; ΔE = 0.47 eV
- CC(C)C(C)OC(=O)O: Ea = 3.31 eV; ΔE = -0.51 eV
- C[C@H](C=C(O)O)[C@@H](C)O: Ea = 3.66 eV; ΔE = 0.90 eV